Computed reactions, easiest found (gas phase, electronic energies; products apart; machine-learned potential)

{"reactant": "C=CC(Br)(N=C)C(C)=O", "reactions_kj_mol": [{"product": "CC(=O)C1=NCCC1Br", "barrier": 182, "reaction_energy": -108, "error": 3}, {"product": "C#N.C/C=C(\\Br)C(C)=O", "barrier": 191, "reaction_energy": -1, "error": 3, "type": "loss of hydrogen cyanide"}, {"product": "C=C/C(Br)=N/C.C=C=O", "barrier": 253, "reaction_energy": 78, "error": 3, "type": "loss of ketene"}, {"product": "C=C=O.C=N/C(Br)=C\\C", "barrier": 272, "reaction_energy": 95, "error": 3, "type": "loss of ketene"}, {"product": "C=CC(Br)(N=C)C(=C)O", "barrier": 300, "reaction_energy": 50, "error": 3, "type": "[1,3] hydrogen shift"}, {"product": "C#C.C/N=C(\\Br)C(C)=O", "barrier": 301, "reaction_energy": 142, "error": 3, "type": "loss of acetylene"}]}

* * *

{"reactant": "CC=C=CP(C)NO", "reactions_kj_mol": [{"product": "C/C=C\\C=P(/C)=[NH+]/[O-]", "barrier": 119, "reaction_energy": 72, "error": 9, "type": "[1,5] hydrogen shift"}, {"product": "CC=C=CP(C)(=N)O", "barrier": 191, "reaction_energy": -238, "error": 9, "type": "[1,2] shift of a group"}, {"product": "C#CCC.C=PNO", "barrier": 208, "reaction_energy": 141, "error": 2}, {"product": "C/C=C\\C1ONP1C", "barrier": 304, "reaction_energy": -1, "error": 2}]}